Calculated relative energies of isomers, kcal/mol (gas phase, no zero-point energy; best shapes found; ±0.6 kcal/mol)

CC(N)(Cl)/C=C\C(=O)F  0.0
C[C@]1(N)[C@H](C(=O)F)[C@@H]1Cl  8.1
C[C@](N)(C=C=O)[C@H](F)Cl  15.9
CC(=N)C(Cl)/C=C(/O)F  16.3
C=C(N)C(Cl)/C=C(\O)F  17.6
C=C(N)C(Cl)/C=C(/O)F  19.2
C[C@]1(N)/C(=C(\O)F)[C@@H]1Cl  42.3